[1,3] hydrogen shift, calculated (electronic energies, gas phase; closed-shell steps only; machine-learned potential, ±0.6 kcal/mol)

(barrier, reaction energy; kcal/mol)
O=C1NC[C@@H]2S[C@]12Cl → OC1=NC[C@@H]2S[C@]12Cl: 53.6, 11.6
O=CC1C=CCNC1=O → O=CC1C=CCN=C1O: 44.0, 10.2
C=CC[C@@H]1COC(=O)[C@H]1Br → C=CCC1COC(O)=C1Br: 79.1, 23.6
CC(C)=N/N=C/C=N → C=C(C)N/N=C/C=N: 64.8, 6.4
C=C(O)C(C)(CN)C(=C)CC → C=C(CC)C(C)(CN)C(C)=O: 62.1, -8.0